Calculated reactions, lowest barriers found (gas phase, no zero-point energy; closed-shell steps only)

**CN1N[C@H]2CO[C@@H]1O2**

| product | reaction energy (kJ/mol) | barrier (kJ/mol) | kind |
|---|---|---|---|
| CNNC1CO[C]O1 | +115 ± 2 | 254 ± 2 |  |
| CN1N=CCOC1O | -26 ± 2 | 258 ± 2 |  |
| C=N[C@@H]1OC[C@H](N)O1 | -70 ± 2 | 276 ± 9 |  |
| CNC(=O)OCC=N | -172 ± 2 | 295 ± 2 |  |
| CN1[NH2+][C@H]2[CH-]O[C@@H]1O2 | +292 ± 2 | 312 ± 2 | hydrogen shift |
| CN1NC=COC1O | -3 ± 2 | 352 ± 2 |  |

**NO[C@H]1[C@H]2C[C@H](O)[C@@]12CCl**

| product | reaction energy (kJ/mol) | barrier (kJ/mol) | kind |
|---|---|---|---|
| C=CC(ON)/C(=C/O)CCl | -51 ± 3 | 181 ± 9 |  |
| C[C@@H]1[C@H](ON)[C@@]1(C=O)CCl | -64 ± 3 | 335 ± 3 |  |

**C/C(Cl)=C1\COC(C)(N)N1C**

| product | reaction energy (kJ/mol) | barrier (kJ/mol) | kind |
|---|---|---|---|
| CN/C(COC(C)=N)=C(/C)Cl | +21 ± 3 | 250 ± 3 |  |
| C/N=C(/COC(C)=N)C(C)Cl | +28 ± 3 | 290 ± 3 |  |

**C/N=C1\CCC[SiH2]C1C**

| product | reaction energy (kJ/mol) | barrier (kJ/mol) | kind |
|---|---|---|---|
| C=C[SiH2]C(C)C(=C)NC | +93 ± 3 | 265 ± 3 |  |
| C=N/C(=C\C)CCC[SiH3] | +115 ± 3 | 326 ± 3 |  |
| C=CC[SiH2]C(C)/C=N\C | +97 ± 3 | 352 ± 9 |  |
| C=NC(=C)C(C)[SiH2]CC | +85 ± 3 | 365 ± 3 |  |